Partners for N#C/C=C/c1ccc(F)cc1: lowest calculated barriers found (electronic energies, gas phase; relative to separate molecules; closed-shell steps only; machine-learned potential)

| partner | products | barrier (kcal/mol) | reaction energy (kcal/mol) |
|---|---|---|---|
| nitrone | CN1C[C@@H](C#N)[C@H](c2ccc(F)cc2)O1 | 9.4 ± 1.1 | -27.1 ± 1.1 |
| formonitrile oxide | Fc1ccc(/C=C/c2ncno2)cc1 | 14.8 ± 1.0 | -55.2 ± 1.0 |
| phosphaethene | N#C[C@@H]1C=C2C=CC(F)=C[C@@H]2PC1 | 15.6 ± 0.9 | -15.4 ± 0.9 |
| hydrogen chloride | N#CC/C=C1/C=CC(F)=CC1Cl | 36.2 ± 0.8 | 15.8 ± 0.9 |
| isoprene | CC1=CC[C@@]2(/C=C/C#N)C=CC(F)=C[C@H]2C1 | 36.7 ± 1.1 | -6.2 ± 1.1 |
| hydrogen sulfide | N#CCC(S)c1ccc(F)cc1 | 48.5 ± 2.2 | -16.6 ± 0.8 |
| ethanol | N=C=CC(CCO)c1ccc(F)cc1 | 85.8 ± 2.2 | 7.1 ± 1.0 |